Computed reactions, easiest found (gas phase, no zero-point energy; relative to separate molecules; products apart, ions in contact; closed-shell steps only)

Reactions of CNSC(C)(Cl)NC
* CNS/C(C)=[NH+]\C.[Cl-], barrier 12.8 ± 0.6 kcal/mol; reaction energy +0.6 ± 0.6 kcal/mol  (dissociation)
* C=C(NC)SNC.Cl, barrier 22.5 ± 0.6 kcal/mol; reaction energy +17.6 ± 0.6 kcal/mol  (loss of hydrogen chloride)
* CNC(C)(NC)SCl, barrier 25.0 ± 0.6 kcal/mol; reaction energy -0.9 ± 0.6 kcal/mol

Reactions of C=NN(C)/C(=C/C)OC(C)N
* C=NN(C)C(=O)CC.CC=N, barrier 25.0 ± 0.8 kcal/mol; reaction energy -10.8 ± 0.8 kcal/mol

Reactions of CC(=S)C(C)(C)OC(C)NN
* C=COC(C)(C)C(C)=S.NN, barrier 72.3 ± 0.8 kcal/mol; reaction energy +25.2 ± 0.8 kcal/mol

Reactions of NC1NOC1=O.O=C(F)N1OO1
* N[C@@H]1C(=O)ON1[C@](O)(F)N1OO1, barrier 27.5 ± 0.9 kcal/mol; reaction energy -15.3 ± 0.9 kcal/mol  (addition)
* F.O=C1ONC1NC(=O)N1OO1, barrier 31.2 ± 0.9 kcal/mol; reaction energy -15.7 ± 0.9 kcal/mol
* O=C1ON[C@@H]1N[C@](O)(F)N1OO1, barrier 31.3 ± 0.9 kcal/mol; reaction energy -15.9 ± 0.9 kcal/mol  (addition)
* NC1=C(OC(O)(F)N2OO2)ON1, barrier 45.0 ± 0.9 kcal/mol; reaction energy +18.9 ± 0.9 kcal/mol  (addition)

Reactions of B/C(=N\C)C(O)CC
* BCCC(O)/C=N/C, barrier 45.9 ± 0.6 kcal/mol; reaction energy -0.8 ± 0.6 kcal/mol

Reactions of CC/N=N/O
* CCNN=O, barrier 33.5 ± 0.3 kcal/mol; reaction energy +1.1 ± 0.3 kcal/mol  ([1,3] hydrogen shift)
* C/C=N/NO, barrier 72.4 ± 0.4 kcal/mol; reaction energy +12.0 ± 0.3 kcal/mol  ([1,3] hydrogen shift)